Computed reactions, easiest found (gas phase, no zero-point energy; relative to separate molecules; products apart, ions in contact; closed-shell steps only)

**COC(=O)CN.P**

| product | reaction energy (kJ/mol) | barrier (kJ/mol) |
|---|---|---|
| COC(O)(P)CN | 27 ± 2 | 223 ± 2 |
| COC(=O)CNP.[H][H] | 38 ± 2 | 256 ± 2 |
| CO.NCC(=O)P | 63 ± 2 | 260 ± 2 |
| COC(CN)OP | 0 ± 2 | 276 ± 2 |
| COP.NCC=O | 49 ± 2 | 301 ± 2 |

---

**CN(S)OC(C)(C)[SiH3]**

| product | reaction energy (kJ/mol) | barrier (kJ/mol) |
|---|---|---|
| CC(C)=O.CN([SiH3])S | -185 ± 2 | 143 ± 2 |
| CC(C)(O)[SiH3].CN=S | -12 ± 9 | 149 ± 2 |
| CC(C)([O-])[SiH3].CN=[SH+] | 145 ± 9 | 151 ± 9 |

---

**C[C@H](O)[C@@](C)(CN)OO**

| product | reaction energy (kJ/mol) | barrier (kJ/mol) |
|---|---|---|
| C=N.CC(=O)C(C)O.O | -135 ± 3 | 172 ± 9 |
| CC(=O)CN.CC=O.O | -165 ± 3 | 175 ± 9 |
| C[C@H](O)[C@](C)(O)C=N.O | -210 ± 3 | 212 ± 9 |
| C=CC(C)(CN)OO.O | 82 ± 3 | 321 ± 3 |
| C.CC(C=O)(CN)OO | 75 ± 3 | 392 ± 3 |

---

**O=C(CC1CC1)OC[SiH3]**

| product | reaction energy (kJ/mol) | barrier (kJ/mol) |
|---|---|---|
| C1OC(CC2CC2)O[SiH2]1 | -74 ± 3 | 216 ± 3 |
| C1O[SiH2]1.O=CCC1CC1 | 121 ± 3 | 278 ± 3 |
| C=C(C)CC(=O)OC[SiH3] | -34 ± 3 | 301 ± 9 |
| O=C=CC1CC1.OC[SiH3] | 177 ± 3 | 318 ± 3 |
| C=[SiH2].O=C(O)CC1CC1 | 120 ± 3 | 323 ± 3 |
| O/C(=C\C1CC1)OC[SiH3] | 110 ± 3 | 326 ± 3 |
| C1=CC1.C=C(O)OC[SiH3] | 319 ± 3 | 378 ± 3 |

---

**COC(C)(C=O)C(C)C**

| product | reaction energy (kJ/mol) | barrier (kJ/mol) |
|---|---|---|
| C/C(=C\O)C(C)C.C=O | 74 ± 2 | 239 ± 2 |
| C=C(C=O)C(C)C.CO | 54 ± 2 | 290 ± 2 |
| C=O.COC(C)=C(C)C | 117 ± 2 | 294 ± 2 |
| C.COC(=C=O)C(C)C | 121 ± 2 | 331 ± 2 |
| CC(=C=O)C(C)C.CO | 68 ± 2 | 333 ± 2 |
| CC(C)[C@]1(C)OC[C@@H]1O | 23 ± 2 | 375 ± 2 |

---

**CC(ON)C1=NCCC1**

| product | reaction energy (kJ/mol) | barrier (kJ/mol) |
|---|---|---|
| C/C=C1\CCCN1.N=O | 139 ± 3 | 186 ± 3 |
| C=C[C@H](N=C)[C@@H](C)ON | 117 ± 3 | 384 ± 3 |
| C=C[C@H](N=C)[C@H](C)ON | 109 ± 3 | 391 ± 3 |
| C=N/C(=C\C)C(C)ON | 93 ± 3 | 396 ± 3 |

---

**C1=N[C@H]2N[C@H]2N1.C=CC(P)C#N**

| product | reaction energy (kJ/mol) | barrier (kJ/mol) |
|---|---|---|
| C=C[C@@H](C#N)P/C=N/[C@H]1N[C@H]1N | -18 ± 4 | 208 ± 4 |
| N#C[C@@H](P)CCN1C=N[C@H]2N[C@H]21 | -83 ± 4 | 246 ± 4 |

---

**C=N/C=C(\CC)C(OC)SC**

| product | reaction energy (kJ/mol) | barrier (kJ/mol) |
|---|---|---|
| C=NC(CS)/C(=C/OC)CC | 10 ± 3 | 328 ± 3 |